Easiest reactions found, calculated (gas phase, no zero-point energy; ±1.8 kJ/mol)

Reactions of N=C([O-])CCN

| product | barrier (kJ/mol) | reaction energy (kJ/mol) |
|---|---|---|
| N[CH-]CC(N)=O | 174 | 172 |
| [NH-]/C(O)=C\CN | 227 | 124 |
| NC/C=C(/N)[O-] | 234 | 60 |


Reactions of O/C(CF)=N\C(=S)Cl

| product | barrier (kJ/mol) | reaction energy (kJ/mol) |
|---|---|---|
| O=C(CF)/N=C(\S)Cl | 19 | 3 |
| O/C(=C\F)NC(=S)Cl | 262 | 34 |